Computed reactions and their energies (electronic energies, gas phase; products apart; closed-shell steps only)

# C=C1CCCC(Br)=C1N=S

| product | reaction energy (kJ/mol) |
|---|---|
| C=C1CCC=C(Br)/C1=N/S | -75 ± 9 |

# C=NN(C)C(C)(CC)C(=C)N

| product | reaction energy (kJ/mol) |
|---|---|
| C=NN=C.CC/C(C)=C(\C)N | 59 ± 3 |
| C=NN=C.CC/C(C)=C(/C)N | 60 ± 3 |
| C=C(N)C1(C)CCN(C)N1C | -20 ± 3 |

# C=C1N[C@@H]1[C@H](C)O

| product | reaction energy (kJ/mol) |
|---|---|
| C[C@H](O)[C@@H]1CC1=N | -26 ± 2 |
| C=C=NCC(C)O | -64 ± 2 |
| C=C/N=C\C(C)O | -71 ± 2 |
| C[C@H](O)[C@@H]1[C@H]2CN12 | 21 ± 2 |
| C=C1N/C1=C/C.O | 86 ± 2 |

# CC1OC(=S)N=CP1

| product | reaction energy (kJ/mol) |
|---|---|
| CC=O.P=CN=C=S | 47 ± 2 |
| C/C=P/C=N\C(=O)S | -17 ± 2 |
| C=CP/C=N\C(=O)S | 0 ± 2 |
| CC1OC(S)=NC=P1 | -29 ± 2 |
| C#N.CC=P.O=C=S | 1 ± 2 |
| CC(O)/P=C\N=C=S | -11 ± 2 |
| CC(=O)PCN=C=S | -65 ± 2 |

# CC1(OCBr)C=N1

| product | reaction energy (kJ/mol) |
|---|---|
| C=O.CC1=NC1Br | 53 ± 2 |
| CC1=NC1.O=CBr | 18 ± 2 |
| CC1=NC1OCBr | -15 ± 2 |
| CC1=CN1.O=CBr | 161 ± 2 |

# C=CCC(O)CCOC=C

| product | reaction energy (kJ/mol) |
|---|---|
| C=CCC(O)C=C.CC=O | 38 ± 2 |
| C=CCC1CCOCCO1 | -12 ± 2 |
| C=CCC=O.C=COCC | 68 ± 2 |
| C=CC.C=COCCC=O | 66 ± 2 |

# C=C(C)CC(C)CCCS

| product | reaction energy (kJ/mol) |
|---|---|
| C=C(C)C.C=CCCCS | 99 ± 3 |
| C=C(C)/C=C/C.CCCS | 75 ± 3 |

# NN(S)C1CCO1

| product | reaction energy (kJ/mol) |
|---|---|
| [NH3+]N([S-])C1CCO1 | 98 ± 2 |
| N/N=C/CCOS | -14 ± 2 |
| C=C.NN(S)C=O | -5 ± 2 |